Computed reactions, easiest found (electronic energies, gas phase; products apart)

Start: C[C@](N)(O)O[C@@H](F)N=O
  CC(N)=O.O=NC(O)F   ΔE = -0.20 ± 0.03 eV, activation energy 0.97 ± 0.03 eV
  CC(=O)OC(F)N=O.N   ΔE = 0.00 ± 0.03 eV, activation energy 1.52 ± 0.03 eV  (loss of ammonia)
  CC(=N)OC(F)N=O.O   ΔE = 0.45 ± 0.03 eV, activation energy 2.37 ± 0.03 eV  (loss of water)

Start: CCP1NNCC1(F)N=O
  C=NNP(CC)/C(F)=N\O   ΔE = -0.12 ± 0.03 eV, activation energy 1.48 ± 0.03 eV
  CCP1NNC=C1N=O.F   ΔE = 0.15 ± 0.03 eV, activation energy 3.11 ± 0.03 eV  (loss of hydrogen fluoride)
  CCP1[NH2+]N[CH-]C1(F)N=O   ΔE = 2.79 ± 0.03 eV, activation energy 3.23 ± 0.03 eV  (hydrogen shift)
  CCC1(F)CNNP1#[N+][O-]   ΔE = -0.05 ± 0.09 eV, activation energy 3.41 ± 0.09 eV